Isomers, calculated energies in kcal/mol (electronic energies, gas phase; best shapes found; machine-learned potential)

N=C=CSC1=CNCC1  0
C1=NC1SC1=CNCC1  18 ± 1
C=[NH+][CH-]C(=C)SC=C=N  38 ± 1
N=C=[C-][S+]1C2CCNC21  43 ± 1

C[C@H]1C=CPN[C@@H]1NP  0
CC(/C=C\PN)/C=N/P  15 ± 1
CC(/C=C\PN)/C=N\P  17 ± 1
C[C@H]1C=CP[N-][C@@H]1[NH2+]P  47 ± 1

C[C@H]1CN[C@H](C)CO1  0
CC(C)=NCC(C)O  1 ± 1
C=C(C)NCC(C)O  6 ± 1

CNC(C)C#CC(C)=O  0
C=C(O)C#CC(C)NC  10 ± 1
C=C(O)/C=C1\C(C)N1C  11 ± 1
CC(O)=C=C1C(C)N1C  26 ± 1
C=C1O/C1=C/C(C)NC  28 ± 1

C=C(C)P(C)Cl  0
CP1CC1(C)Cl  19 ± 1
C/P=C(/C)CCl  22 ± 1
C/P=C\C(C)Cl  22 ± 1
C=PCC(C)Cl  23 ± 1
C=PC(C)(C)Cl  24 ± 1

CC1=C(C)C(=S)CC1  0
CC(=C=S)C1(C)CC1  40 ± 1
CC(=S)C(C)=C1CC1  41 ± 1

C=C(C)C(=N)C(=O)O  0
C=C(C)C(=[NH2+])C(=O)[O-]  12 ± 1
C=C1CC1(N)C(=O)O  23 ± 1
C=C=C(N)C(=O)OC  27 ± 1

C=[NH+]/N=C(\[O-])F  0
C=[NH+]/N=C(/[O-])F  5 ± 1
O=C(F)N1CN1  13 ± 1
FC1=NCNO1  20 ± 1
FC12NCN1O2  48 ± 1

CC1(C)SCCC1=S  0
CC1(C)SCC=C1S  3 ± 1
C=CC(=S)C(C)(C)S  19 ± 1
CC(C)=C(S)CC=S  21 ± 1
CC1(C)[SH+]CC=C1[S-]  46 ± 1

O=CC1=NNCC(=S)C1=O  0
O=C=C1NNCC(=S)C1=O  12 ± 1
O=C=C1NN2CC2(S)C1=O  21 ± 1
O=C1C([S-])=CNNC1C#[O+]  35 ± 2
C=NNC(=C=O)C(O)=C=S  41 ± 1
O=C=C1[NH2+]NC=C([S-])C1=O  55 ± 1